Calculated reaction energies (gas phase, electronic energies; relative to separate molecules; ±1.8 kJ/mol)

Reactant: Cl.ClCC1CS1
Product: SCC(Cl)CCl
Reaction energy: -64 kJ/mol

Reactant: Cl.ClCC1CS1
Product: SC(CCl)CCl
Reaction energy: -65 kJ/mol

Reactant: Cl.ClCC1CS1
Product: ClCCCSCl
Reaction energy: -46 kJ/mol


Reactant: NC1OC=CO1
Product: N=CO/C=C\O
Reaction energy: 5 kJ/mol

Reactant: NC1OC=CO1
Product: N[C@H]1O[C@@H]1C=O
Reaction energy: 35 kJ/mol